CC(C)(C)C=O with 10 partners: lowest computed barriers found (gas phase, electronic energies; relative to separate molecules; closed-shell steps only; from a machine-learned potential)

| partner | products | barrier (kcal/mol) | reaction energy (kcal/mol) |
|---|---|---|---|
| silane | CC(C)(C)CO[SiH3] | 33.2 ± 0.5 | -41.4 ± 0.5 |
| 2-methoxybutadiene | C/C=C(\CC(=O)C(C)(C)C)OC | 41.3 ± 0.5 | -24.8 ± 0.5 |
| imidazole | CC(C)(C)[C@H](O)[C@@H]1C=NC=N1 | 35.5 ± 0.8 | 2.0 ± 0.8 |
| methyl vinyl ether | COC(CC=O)C(C)(C)C | 70.9 ± 0.4 | -19.1 ± 0.4 |
| hydroxyborane | CC(C)(C)COBO | 12.5 ± 0.6 | -53.2 ± 0.6 |
| dimethylamine | CN(C)C(O)C(C)(C)C | 25.9 ± 0.6 | -10.2 ± 0.6 |
| phosphine | CC(C)(C)C(O)P | 42.4 ± 0.5 | -11.3 ± 0.5 |
| methanol | COC(O)C(C)(C)C | 30.5 ± 0.3 | -14.1 ± 0.3 |
| formonitrile oxide | CC(C)(C)C1OC=NO1 | 13.8 ± 0.6 | -37.1 ± 0.6 |
| vinyl alcohol | CC(C)(C)C(O)CC=O | 15.4 ± 0.4 | -23.4 ± 0.4 |